Computed activation energies (electronic energies, gas phase; relative to separate molecules; closed-shell steps only)

**CC(S)(C#CCl)NN**
- CC([S-])(C#CCl)[NH2+]N: Ea = 1.26 ± 0.02 eV
- CC1(S)[C-]=C(Cl)[NH+]1N: Ea = 2.18 ± 0.02 eV
- C#CCl.CC(=S)NN: Ea = 2.45 ± 0.02 eV

* * *

**CC[C@H]1[C@@H](C)BCN1N**
- CCC1CB(C)CN1N: Ea = 2.08 ± 0.03 eV
- CCC1=[N+](N)[BH-](C)C1C: Ea = 2.87 ± 0.09 eV
- CCC1N=[NH+][BH-](C)C1C: Ea = 2.88 ± 0.09 eV

* * *

**CCNNC.CN(O)C=O**
- CNNCCC(O)N(C)O: Ea = 3.47 ± 0.03 eV

* * *

**CCC(C)(CC)C1(O)[BH2-][S+]1C**
- CCC(C)(CC)C1=[BH-][S+]1C.O: Ea = 3.86 ± 0.03 eV

* * *

**C=C(S)N=N.Clc1coc(Cl)n1**
- N=N[C@]1(S)C[C@]2(Cl)N=C(Cl)[C@H]1O2: Ea = 0.81 ± 0.04 eV
- SC1=NN[C@]2(Cl)N=C(Cl)O[C@@H]2C1: Ea = 0.96 ± 0.04 eV
- C=C(S)N1N[C@]2(Cl)N=C(Cl)[C@H]1O2: Ea = 0.98 ± 0.04 eV
- SC1=NN[C@H]2OC(Cl)=N[C@@]2(Cl)C1: Ea = 1.05 ± 0.04 eV
- C=C(S)N1N[C@H]2O[C@]1(Cl)N=C2Cl: Ea = 1.06 ± 0.04 eV
- N=NC(=S)CC1(Cl)COC(Cl)=N1: Ea = 1.41 ± 0.04 eV
- C=C(N=N)SC1(Cl)N=C(Cl)CO1: Ea = 1.51 ± 0.04 eV

* * *

**CCC1=C=C(C)C(=O)C(C)C1**
- CCC#C[C@]1(C)C[C@@H](C)C1=O: Ea = 2.41 ± 0.09 eV
- CCC1=C[C@H](C)[C@@]2(O)C(C)=C12: Ea = 2.72 ± 0.02 eV
- CCC1=C=C(C)C(O)=C(C)C1: Ea = 3.31 ± 0.02 eV